[R]C=NC(C)=O ([1,3] hydrogen shift): calculated barriers against R (gas phase, electronic energies; closed-shell steps only; lowest routes found; from a machine-learned potential, ±2 kJ/mol)

R = carboxy: CC(=O)/N=C\C(=O)O → C=C(O)/N=C\C(=O)O

| R | barrier (kJ/mol) | reaction energy (kJ/mol) |
|---|---|---|
| acetyl | 289 | 73 |
| 2-oxopropyl | 295 | 81 |
| formyl | 288 | 66 |
| hydroxy | 301 | 87 |
| carboxy | 294 | 79 |
| methoxymethyl | 294 | 76 |
| chloromethyl | 293 | 68 |